Loss of hydrogen chloride: 12 computed examples (gas phase, electronic energies; products apart; closed-shell steps only; machine-learned potential, ±0.6 kcal/mol)

(reaction energy, barrier; kcal/mol)
CCON(C)C(O)Cl → CCON(C)C=O.Cl: 1.4, 10.1
CCO[C@@H](Cl)/C=C\[C@@H](Cl)Br → CCO/C(Cl)=C\C=C\Br.Cl: 11.2, 46.9
NC(N)NOCCl → Cl.NC(N)N1CO1: 22.5, 62.0
CC(C)(CC(N)Cl)OC#CN → CC(C)(CC=N)OC#CN.Cl: 16.7, 18.7
ClC1[C@@H](Br)[C@@H]1Br → BrC1=CC1Br.Cl: 34.8, 83.0
C[C@H](Cl)/C=C(\Cl)[C@@H](C)N → C=C/C=C(\Cl)C(C)N.Cl: 15.6, 54.1
C[C@@H](Cl)C/C(=C(/N)Cl)[C@@H](N)F → C=CC/C(=C(/N)Cl)C(N)F.Cl: 22.5, 55.5
C/C(=C/[SiH3])C(O)(S)Cl → C/C(=C/[SiH3])C(O)=S.Cl: -0.6, 28.6
C=C1C[C@@H](C)CC[C@H]1Cl → C=C1C=CCC(C)C1.Cl: 15.5, 52.4
CO/C(O)=C(/CCl)[SiH2]N → C=C([SiH2]N)C(=O)OC.Cl: -4.0, 10.8
CC=C=C(Cl)C(C)=S → C=CC#CC(C)=S.Cl: 16.1, 55.1
CCC(Cl)C(=O)SOC → C/C=C/C(=O)SOC.Cl: 15.1, 61.7